Isomers by computed energy, kcal/mol (gas phase, no zero-point energy; best shapes found; from a machine-learned potential, ±0.6 kcal/mol)

| isomer | energy |
|---|---|
| CC1NCC(F)=C1Cl | 0.0 |
| C=C/C(Cl)=C(/F)CN | 8.5 |
| C/C=N/C/C(F)=C/Cl | 9.2 |
| C=NC(C)/C(Cl)=C/F | 13.6 |

---

| isomer | energy |
|---|---|
| CO[C@H](C=S)[C@@H](C)/C=N/O | 0.0 |
| CO/C(=C/S)C1CN(O)C1 | 13.4 |
| CO[C@H](C=S)[C@H](C)CN=O | 15.3 |
| COC(C=S)C1CN(O)C1 | 17.9 |
| COC(CS)C1=CN(O)C1 | 22.3 |
| COC1CSON2CC1C2 | 23.5 |

---

| isomer | energy |
|---|---|
| N#CC(O)(S)C(N)=O | 0.0 |
| N#CC(O)(S)C(=N)O | 16.9 |
| N=C(O)C1(O)SC1=N | 27.1 |
| N#CC(O)([S-])C(=[NH2+])O | 33.2 |

---

| isomer | energy |
|---|---|
| CC(=O)/C=C(\C)CS | 0.0 |
| C=C(O)CC1(C)CS1 | 8.1 |
| C/C(O)=C\C1(C)CS1 | 8.2 |
| C=C(O)/C=C(\C)CS | 10.8 |
| C=C(/C=C(\C)O)CS | 11.8 |
| CC1(CS)C=C(O)C1 | 18.2 |
| C=C(O)[C@H]1C[C@H]1CS | 19.8 |
| C[C@H](CS)[C@H]1CC1=O | 27.1 |